Easiest reactions found, calculated (gas phase, electronic energies; products apart; ±0.6 kcal/mol)

reaction, barrier, reaction energy (kcal/mol)
O=C(S)CC1=CC1O>>OC(=S)CC1=CC1O  32.2  +2.4
O=C(S)CC1=CC1O>>O=C/C=C/CC(=O)S  35.4  -39.8
O=C(S)CC1=CC1O>>C=C1CC1O.O=C=S  35.6  -13.3
O=C(S)CC1=CC1O>>C=C(C=O)CC(=O)S  37.6  -41.2
O=C(S)CC1=CC1O>>O.O=C(S)C=C1C=C1  58.2  +11.8
O=C(S)CC1=CC1O>>CC1=CC1O.O=C=S  71.1  -8.8